Easiest reactions found, calculated (gas phase, no zero-point energy; products apart; machine-learned potential, ±1.5 kJ/mol)

Reactions of CCC(OC)OC(=O)O

| product | reaction energy (kJ/mol) | barrier (kJ/mol) | kind |
|---|---|---|---|
| C/C=C\OC.O=C(O)O | 85 | 161 |  |
| CCC(O)OC.O=C=O | -9 | 183 | loss of carbon dioxide |
| C=O.CCC=O.O=CO | 164 | 328 |  |
| COC(O)CCC(=O)O | 1 | 411 |  |